Easiest reactions found, calculated (gas phase, no zero-point energy; products apart; ±3 kJ/mol)

From CN(O)C(N)OC(C)(C)Cl
1. C=C(C)OC(N)N(C)O.Cl; barrier 134 kJ/mol; ΔE = 91 kJ/mol
2. C=C(C)Cl.CN(O)C(N)O; barrier 303 kJ/mol; ΔE = 82 kJ/mol
3. CN(O)[C-]([NH3+])OC(C)(C)Cl; barrier 333 kJ/mol; ΔE = 212 kJ/mol
4. CC(C)(Cl)O[CH-][NH3+].CN=O; barrier 362 kJ/mol; ΔE = 377 kJ/mol
From CC(O)ON(O)CC=O
1. C=NOC(C)O.O=CO; barrier 157 kJ/mol; ΔE = -138 kJ/mol
2. CC(O)O.O=CCN=O; barrier 168 kJ/mol; ΔE = -11 kJ/mol
3. C=NO.CC(O)OC=O; barrier 202 kJ/mol; ΔE = -133 kJ/mol
4. CC(O)O.O=C/C=N/O; barrier 208 kJ/mol; ΔE = -93 kJ/mol
5. CC=O.O=CCN(O)O; barrier 210 kJ/mol; ΔE = 65 kJ/mol
From OC[C@@H]1C[C@@](O)(Br)[SiH2][C@@H]1O
1. OC[C@@H]1C[C@@H](O)[Si@@H](Br)[C@@H]1O; barrier 113 kJ/mol; ΔE = -135 kJ/mol
2. Br.OC[C@@H]1C=C(O)[SiH2][C@@H]1O; barrier 139 kJ/mol; ΔE = 65 kJ/mol
3. Br.O=C1C[C@@H](CO)[C@@H](O)[SiH2]1; barrier 144 kJ/mol; ΔE = 55 kJ/mol
4. O[C@@H]1[C@@H]2CO[Si@H]1[C@](O)(Br)C2.[H][H]; barrier 162 kJ/mol; ΔE = -20 kJ/mol
5. Br.OC[C@@H]1CC(O)=[SiH][C@@H]1O; barrier 190 kJ/mol; ΔE = 172 kJ/mol
6. C=C1C[C@@](O)(Br)[SiH2][C@@H]1O.O; barrier 292 kJ/mol; ΔE = 45 kJ/mol
7. O.OC[C@@H]1C=C(Br)[SiH2][C@@H]1O; barrier 318 kJ/mol; ΔE = 39 kJ/mol